Calculated relative energies of isomers, eV (gas phase, electronic energies; best shapes found; from a machine-learned potential, ±0.03 eV)

| isomer | energy |
|---|---|
| CN(N)C(=O)C=S | 0.00 |
| CN1NC(S)C1=O | 0.09 |
| CN(N)C(O)=C=S | 1.28 |

| isomer | energy |
|---|---|
| C=C(O)C#CC(C)(C)N | 0.00 |
| C=C(O)/C=C1/NC1(C)C | 0.08 |
| CC(O)=C=C1NC1(C)C | 0.77 |
| CC(O)=C=C1CC1(C)N | 0.79 |